Computed barriers and reaction energies (gas phase, electronic energies; relative to the pair in contact; products in contact; ±0.6 kcal/mol)

reactant: C[C:3]#[O+].C[CH:1](c1ccccc1)[Cl:2]
product: C[C:3](=O)[Cl:2].C[CH+:1]c1ccccc1
bonds: broken C1–Cl2; formed Cl2–C3
reaction energy: -11.1 kcal/mol
barrier: 1.3 kcal/mol

reactant: CC(Cl)c1cc[cH:1]cc1.[O+]#C[CH3:2]
product: CC(Cl)[C+]1C=C[CH2:1]C=C1.O=C=[CH2:2]
bonds: broken C2–H3; formed C1–H3
reaction energy: 24.0 kcal/mol
barrier: 26.4 kcal/mol

reactant: FCC[CH2:1][Cl:2].N#[C-:3]
product: N#[C:3][CH2:1]CCF.[Cl-:2]
bonds: broken C1–Cl2; formed C1–C3
reaction energy: -37.8 kcal/mol
barrier: 13.3 kcal/mol

reactant: FC[CH2:1][CH2:2][Cl:3].N#[C-:4]
product: FC[CH:1]=[CH2:2].N#[CH:4].[Cl-:3]
bonds: broken C1–H5, C2–Cl3; formed H5–C4
reaction energy: -7.0 kcal/mol
barrier: 24.1 kcal/mol

reactant: ClCC[CH2:1][F:2].N#[C-:3]
product: N#[C:3][CH2:1]CCCl.[F-:2]
bonds: broken C1–F2; formed C1–C3
reaction energy: -17.3 kcal/mol
barrier: 65.9 kcal/mol

reactant: F[CH2:2][CH2:1]CCl.N#[C-:3]
product: F[CH2-:2].N#[C:3][CH2:1]CCl
bonds: broken C1–C2; formed C1–C3
reaction energy: 48.1 kcal/mol
barrier: 78.8 kcal/mol

reactant: N#C[CH2-:3].c1ccc(C[CH2:1][Cl:2])cc1
product: N#C[CH2:3][CH2:1]Cc1ccccc1.[Cl-:2]
bonds: broken C1–Cl2; formed C1–C3
reaction energy: -52.0 kcal/mol
barrier: 11.6 kcal/mol

reactant: Cl[CH2:1]Cc1ccccc1.N#C[CH2-:2]
product: Cl[CH-:1]Cc1ccccc1.N#C[CH3:2]
bonds: broken C1–H3; formed H3–C2
reaction energy: 18.9 kcal/mol
barrier: 23.2 kcal/mol

reactant: ClCCc1cccc[cH:1]1.N#C[CH2-:2]
product: ClCCc1cccc[c-:1]1.N#C[CH3:2]
bonds: broken C1–H3; formed H3–C2
reaction energy: 21.3 kcal/mol
barrier: 23.3 kcal/mol

reactant: CC([CH2:1]CCl)=[CH2:2].C[C:3]#[O+:4]
product: C/C(=[CH:1]/CCl)[CH2:2]/[O+:4]=[CH:3]/C
bonds: broken C1–H5; formed C2–O4, H5–C3
reaction energy: -10.3 kcal/mol
barrier: 15.8 kcal/mol

reactant: C[C:2](C[CH2:1]Cl)=[CH2:3].C[C:4]#[O+:5]
product: C[C:2]1([CH3:3])C[CH:1](Cl)[C:4](C)=[O+:5]1
bonds: broken C1–H6; formed C1–C4, C2–O5, C3–H6
reaction energy: -41.5 kcal/mol
barrier: 44.9 kcal/mol

reactant: FC(F)(F)C[CH2:1][Cl:2].[BH4-:3]
product: FC(F)(F)C[CH3:1].[BH3:3].[Cl-:2]
bonds: broken C1–Cl2, B3–H4; formed C1–H4
reaction energy: -11.9 kcal/mol
barrier: 20.5 kcal/mol

reactant: F[C:2](F)(F)[CH2:1]CCl.[BH4-:3]
product: ClC[CH3:1].F[C-:2](F)F.[BH3:3]
bonds: broken C1–C2, B3–H4; formed C1–H4
reaction energy: 52.9 kcal/mol
barrier: 70.8 kcal/mol

reactant: FC(F)(F)C[CH2:1]Cl.[BH4-:2]
product: FC(F)(F)C[CH:1](Cl)[BH3-:2].[H:3][H:4]
bonds: broken C1–H3, B2–H4; formed C1–B2, H3–H4
reaction energy: 1.1 kcal/mol
barrier: 73.4 kcal/mol

reactant: CC(Cl)C[OH:1].[CH2:2]=[NH2+:3]
product: CC(Cl)C[O:1][CH2:2][NH3+:3]
bonds: broken O1–H4; formed O1–C2, H4–N3
reaction energy: -13.2 kcal/mol
barrier: 22.2 kcal/mol

reactant: C[CH:1](CO)[Cl:2].[CH2:3]=[NH2+:4]
product: C[CH:1](CO)[NH2+:4][CH2:3][Cl:2]
bonds: broken C1–Cl2; formed C1–N4, Cl2–C3
reaction energy: -13.5 kcal/mol
barrier: 38.6 kcal/mol

reactant: C[CH:1](CO)[Cl:2].[NH2+]=[CH2:3]
product: C[CH2:1]CO.[NH2+]=[CH:3][Cl:2]
bonds: broken C1–Cl2, C3–H4; formed C1–H4, Cl2–C3
reaction energy: 6.2 kcal/mol
barrier: 49.4 kcal/mol

reactant: OCC(Cl)[CH3:1].[CH2:2]=[NH2+:3]
product: OCC(Cl)[CH2:1][CH2:2][NH3+:3]
bonds: broken C1–H4; formed C1–C2, H4–N3
reaction energy: -25.8 kcal/mol
barrier: 64.0 kcal/mol

reactant: C=[O+:2][CH3:3].CC(Cl)C[NH2:1]
product: C=[O:2].CC(Cl)C[NH2+:1][CH3:3]
bonds: broken O2–C3; formed N1–C3
reaction energy: -36.7 kcal/mol
barrier: 14.4 kcal/mol

reactant: C#CCC[CH2:1][Cl:2].[BH4-:3]
product: C#CCC[CH3:1].[BH3:3].[Cl-:2]
bonds: broken C1–Cl2, B3–H4; formed C1–H4
reaction energy: -11.5 kcal/mol
barrier: 19.4 kcal/mol